Computed reactions, easiest found (gas phase, no zero-point energy; relative to the pair in contact; products in contact; closed-shell steps only; from a machine-learned potential)

CC(=O)NCN.[Cl-]
- C/C(O)=N/CN.[Cl-]: activation energy 189 ± 2 kJ/mol, ΔE 55 ± 2 kJ/mol
- C=N.CC(N)=O.[Cl-]: activation energy 267 ± 2 kJ/mol, ΔE 80 ± 2 kJ/mol
- C.NCN=C=O.[Cl-]: activation energy 333 ± 2 kJ/mol, ΔE 90 ± 2 kJ/mol

* * *

NCOc1ccccc1.[Cl-]
- NCCl.[O-]c1ccccc1: activation energy 120 ± 3 kJ/mol, ΔE 95 ± 3 kJ/mol
- Clc1ccccc1.NC[O-]: activation energy 249 ± 3 kJ/mol, ΔE 187 ± 3 kJ/mol

* * *

CC(=O)CN.[Cl-]
- C=C=O.CN.[Cl-]: activation energy 293 ± 2 kJ/mol, ΔE 113 ± 2 kJ/mol
- C[C-]=O.NCCl: activation energy 323 ± 2 kJ/mol, ΔE 303 ± 2 kJ/mol

* * *

COCN.[Cl-]
- CCl.NC[O-]: activation energy 198 ± 2 kJ/mol, ΔE 181 ± 2 kJ/mol

* * *

NCOC(F)(F)F.[C-]#N
- N#CCN.[O-]C(F)(F)F: activation energy 62 ± 3 kJ/mol, ΔE -124 ± 3 kJ/mol
- C=N.F.N#CC([O-])(F)F: activation energy 261 ± 3 kJ/mol, ΔE -67 ± 3 kJ/mol

* * *

NCCCl.[CH2-]C#N
- N#CCCCN.[Cl-]: activation energy 48 ± 2 kJ/mol, ΔE -213 ± 2 kJ/mol
- C=CN.CC#N.[Cl-]: activation energy 76 ± 2 kJ/mol, ΔE -184 ± 2 kJ/mol
- CC#N.NC[CH-]Cl: activation energy 92 ± 2 kJ/mol, ΔE 83 ± 2 kJ/mol
- N#CCCN.[CH2-]Cl: activation energy 252 ± 2 kJ/mol, ΔE 85 ± 2 kJ/mol

* * *

NCc1ccco1.O=P([O-])(O)O
- NCC1(OP(=O)([O-])O)C=CCO1: activation energy 175 ± 4 kJ/mol, ΔE 9 ± 4 kJ/mol
- NCc1cc(P([O-])(O)(O)O)co1: activation energy 205 ± 4 kJ/mol, ΔE 192 ± 4 kJ/mol
- NC/C(=C\C=C/O)OP(=O)([O-])O: activation energy 237 ± 4 kJ/mol, ΔE 32 ± 4 kJ/mol
- NCOP(=O)(O)O.[c-]1ccco1: activation energy 304 ± 4 kJ/mol, ΔE 206 ± 4 kJ/mol
- NC/C(O)=C/C=C\OP(=O)([O-])O: activation energy 307 ± 4 kJ/mol, ΔE 17 ± 4 kJ/mol

* * *

NCC1CCC1.O=P([O-])(O)O
- CCCC(CN)OP(=O)([O-])O: activation energy 349 ± 9 kJ/mol, ΔE -80 ± 3 kJ/mol

* * *

CC(=O)CCN.[F-]
- C=C([O-])CCN.F: activation energy 19 ± 2 kJ/mol, ΔE 10 ± 2 kJ/mol
- C/C([O-])=C/CN.F: activation energy 42 ± 2 kJ/mol, ΔE 31 ± 2 kJ/mol
- C=C(C)[O-].C=N.F: activation energy 102 ± 2 kJ/mol, ΔE 55 ± 2 kJ/mol

* * *

C=C(C)CN.[OH-]
- O.[CH2-]/C(C)=C/N: activation energy 53 ± 2 kJ/mol, ΔE 37 ± 2 kJ/mol
- [CH2-]C(C)(O)CN: activation energy 65 ± 2 kJ/mol, ΔE 47 ± 2 kJ/mol
- O.[CH-]=C(C)CN: activation energy 69 ± 2 kJ/mol, ΔE 67 ± 2 kJ/mol

* * *

NCc1ccc(C(F)(F)F)cc1.[OH-]
- N[CH-]c1ccc(C(F)(F)F)cc1.O: activation energy 54 ± 4 kJ/mol, ΔE -9 ± 4 kJ/mol
- NCc1c[c-]c(C(F)(F)F)cc1.O: activation energy 62 ± 4 kJ/mol, ΔE 43 ± 4 kJ/mol
- N.[O-]Cc1ccc(C(F)(F)F)cc1: activation energy 332 ± 4 kJ/mol, ΔE -9 ± 4 kJ/mol

* * *

C[S-].NCS
- CS.NC[S-]: activation energy 7 ± 1 kJ/mol, ΔE -12 ± 1 kJ/mol
- C=N.CS.[SH-]: activation energy 85 ± 2 kJ/mol, ΔE 39 ± 1 kJ/mol
- CSCN.[SH-]: activation energy 115 ± 1 kJ/mol, ΔE -7 ± 1 kJ/mol